Calculated reactions, lowest barriers found (gas phase, electronic energies; products apart)

Reactant: Cc1co[nH]on1O
Product: C/C(C=O)=N\O.N=O
Barrier: 8 ± 1 kcal/mol
Reaction energy: -44 ± 1 kcal/mol

Reactant: Cc1co[nH]on1O
Product: C/C(C=O)=N/O.N=O
Barrier: 22 ± 1 kcal/mol
Reaction energy: -39 ± 2 kcal/mol

Reactant: Cc1co[nH]on1O
Product: CC1=NONOC1O
Barrier: 40 ± 2 kcal/mol
Reaction energy: -47 ± 1 kcal/mol